Retro-[2+2] cycloaddition, calculated reaction energy and barrier (gas phase, electronic energies; products apart; closed-shell steps only)

reaction energy, barrier in kJ/mol
- C[C@@]1(N)C(=O)P[C@H]1O → CC(N)=C=O.OC=P: +145 ± 2, 198 ± 2
- ClC1CCN1 → C=C.N=CCl: +55 ± 1, 254 ± 9
- c1cc(C2CCN2)ccn1 → C=Cc1ccncc1.C=N: +58 ± 3, 275 ± 9
- CN(C)C1CCN1 → C=CN(C)C.C=N: +55 ± 2, 213 ± 2
- FC(F)(F)OC1CCN1 → C=C.N=COC(F)(F)F: +51 ± 3, 272 ± 9
- CSC1CCN1 → C=C.CSC=N: +34 ± 2, 232 ± 9
- COC12CC(=O)N1N2 → C=C=O.COC1=NN1: +130 ± 2, 223 ± 2
- CN(C)C1CCN1 → C=C.CN(C)C=N: +11 ± 2, 229 ± 9
- c1ccc(OC2CCN2)cc1 → C=COc1ccccc1.C=N: +81 ± 3, 278 ± 9
- C[C@@]1(N)C(=O)P[C@H]1O → C/C(N)=C\O.O=C=P: +67 ± 2, 152 ± 3
- CC(=O)NC1CCN1 → C=C.CC(=O)NC=N: +31 ± 2, 276 ± 9
- c1ccc(CC2CCN2)cc1 → C=C.N=CCc1ccccc1: +55 ± 3, 247 ± 9
- CC[C@@H]1CO[C@H]1Br → C=CCC.O=CBr: +18 ± 2, 246 ± 2
- CC1=C[C@@H]2OC[C@]2(C)C(=O)O1 → C=O.Cc1ccc(C)c(=O)o1: -13 ± 2, 191 ± 2
- CCC(S)/N=C(\N)C1=NCC1 → C=C.CCC(S)/N=C(\N)C#N: +40 ± 3, 243 ± 9